Computed reactions, easiest found (gas phase, no zero-point energy; products apart; closed-shell steps only)

Reactions of C=C[C@H](C[C@@H](C=C)P(C)C)C(=O)O

| product | reaction energy (kcal/mol) | barrier (kcal/mol) | kind |
|---|---|---|---|
| C=CCCC(C=C)P(C)C.O=C=O | -5.4 ± 0.9 | 74.7 ± 0.9 | loss of carbon dioxide |
| C=CC(CC(C=C)P(C)C)=C(O)O | +17.1 ± 0.9 | 75.1 ± 0.9 | [1,3] hydrogen shift |
| C=C[C@H](C[C@@]1(C=C)O[C@H]1O)P(C)C | +37.4 ± 0.9 | 88.8 ± 2.2 |  |